Computed activation energies (gas phase, no zero-point energy; relative to separate molecules; closed-shell steps only)

reaction, barrier (kcal/mol)
CN(O)P(C)O.NNC=C1CC1 -> CN(OC1(CNN)CC1)P(C)O | 51.0 ± 0.8
CCC(N)(CO)NC -> CCC(=N)CO.CN | 49.6 ± 0.6
CCC(N)(CO)NC -> CC/C(CO)=N/C.N | 65.1 ± 0.6
CCC(N)(CO)NC -> CCC(N)([CH-]O)[NH2+]C | 73.8 ± 0.6
CCC(N)(CO)NC -> CC/C(N)=C/O.CN | 75.7 ± 0.6
CCC(N)(CO)NC -> CCC([NH3+])([CH-]O)NC | 76.2 ± 0.6
CCC(N)(CO)NC -> CCCC(N)(O)NC | 82.8 ± 0.6
CCC(N)(CO)NC -> CC.CNC(=N)CO | 90.9 ± 0.6
COC1(Br)CSN1C -> Br.COC12[CH-][S+]1N2C | 20.1 ± 0.6
COC1(Br)CSN1C -> CO[C@@H]1[C@H](Br)SN1C | 70.8 ± 0.7
CC(=O)[C@@H](O)[C@@H](O)C=C=O -> C/C(=C\O)OC(=O)/C=C/O | 44.6 ± 0.4
CC(=O)[C@@H](O)[C@@H](O)C=C=O -> CC(=O)[C@H]1OC(O)=C[C@@H]1O | 47.2 ± 0.5
CC(=O)[C@@H](O)[C@@H](O)C=C=O -> CC(=O)[C@H]1OC(=O)C[C@@H]1O | 48.1 ± 0.4
CC(=O)[C@@H](O)[C@@H](O)C=C=O -> C=C=O.CC(=O)C(O)C=O | 56.4 ± 0.4
CC(=O)[C@@H](O)[C@@H](O)C=C=O -> CC(=O)/C(O)=C/C=C=O.O | 59.3 ± 0.5
C[C@@H]1[C@@H]2O[C@](F)(ON)[C@H]12 -> CC(C=O)/C=C(/F)ON | 40.3 ± 0.7
C[C@@H]1[C@@H]2O[C@](F)(ON)[C@H]12 -> C[C@@H]1[C@H](F)[C@@H]1C(=O)ON | 77.4 ± 0.7
NOCSCF -> C=S.NOCF | 56.8 ± 0.5
NOCSCF -> CON.FC=S | 67.0 ± 0.4
CON[C@@]1(C)C[C@@H]1OC -> CO/N=C(\C)C(C)OC | 58.8 ± 2.1
C=C=C1CC(C)SCO1 -> CC#CCC(C)SC=O | 63.9 ± 0.7
C=C=C1CC(C)SCO1 -> C=C=C(/C=C/C)OCS | 73.4 ± 2.1
C=C=C1CC(C)SCO1 -> C=C=C(CC=C)OCS | 74.7 ± 0.6
CC1=C(C)C1(C)CO -> C=O.CC1=C(C)C1C | 45.6 ± 0.3
CC1=C(C)C1(C)CO -> C[C@H]1[C@]2(C)CO[C@]12C | 58.1 ± 0.3
CC1=C(C)C1(C)CO -> CC#CC(C)(C)CO | 74.3 ± 0.3
CC1=C(C)C1(C)CO -> C.C=C1C(C)=C1CO | 86.5 ± 0.4
C/N=C1/[C@@H](N)[C@H](S)[C@H]1C -> C/[NH+]=C1/[C@@H](N)[C@H]([S-])[C@H]1C | 39.1 ± 0.7
C/N=C1/[C@@H](N)[C@H](S)[C@H]1C -> CN[C@]1(C=N)[C@H](C)[C@H]1S | 47.0 ± 0.6
C/N=C1/[C@@H](N)[C@H](S)[C@H]1C -> CN[C][C@H](C)[C@@H](S)C=N | 55.3 ± 0.6
C/N=C1/[C@@H](N)[C@H](S)[C@H]1C -> C/C=C/S.CN=C=CN | 57.2 ± 0.7
C/N=C1/[C@@H](N)[C@H](S)[C@H]1C -> C/N=C\[C@H](C)[C@H]1S[C@@H]1N | 61.0 ± 0.6
C/N=C1/[C@@H](N)[C@H](S)[C@H]1C -> CC/C(=N\C)C(N)C=S | 67.1 ± 0.6
C/N=C1/[C@@H](N)[C@H](S)[C@H]1C -> C/N=C1/C(N)=CC1C.S | 73.6 ± 0.7
S=C=C=C1CC1=S -> C=C1C(=S)C1=C=S | 14.7 ± 2.1
S=C=C=C1CC1=S -> S=C1C#CC(=S)C1 | 56.4 ± 2.1
C[C@@H]1CC=C[C@@H]1C=O -> C[C@@H]1C=C[C@@H]2[C@H](O)[C@@H]21 | 46.0 ± 0.3
C[C@@H]1CC=C[C@@H]1C=O -> C=CC/C=C\C=C/O | 56.0 ± 0.3
C[C@@H]1CC=C[C@@H]1C=O -> C=O.CC1C=CC=C1 | 58.1 ± 0.4
C[C@@H]1CC=C[C@@H]1C=O -> CC1CC=C/C1=C/O | 69.9 ± 0.3